Easiest reactions found, calculated (gas phase, no zero-point energy; products apart; closed-shell steps only; machine-learned potential)

reaction, reaction energy, barrier (kJ/mol)
CCCNC(O)=C=C=O >> CCCNC(=O)C=C=O  -80 ± 3  130 ± 3
CCCNC(O)=C=C=O >> CCC[NH2+]C(=O)C#C[O-]  74 ± 3  181 ± 3
CCCNC(O)=C=C=O >> CCCN.O=C=C=C=O  39 ± 3  183 ± 3
CCCNC(O)=C=C=O >> CCCNC(=O)C#CO  65 ± 3  199 ± 3
CCCNC(O)=C=C=O >> C=CC.N=C(O)C=C=O  48 ± 3  243 ± 3
CCCNC(O)=C=C=O >> CCCN=C=C=C=O.O  86 ± 3  250 ± 3
C[C@]1([C@@]2(O)N=CS2)C=N1 >> CC1(/C(O)=N\C=S)C=N1  -37 ± 3  24 ± 3
C[C@]1([C@@]2(O)N=CS2)C=N1 >> C#N.CC1(C(O)=S)C=N1  -15 ± 3  175 ± 3
C[C@H](N)[C@](C)(F)CN(C)[SiH3] >> C/C(=C/N(C)[SiH3])C(C)N.F  56 ± 3  242 ± 3
C[C@H](N)[C@](C)(F)CN(C)[SiH3] >> C/N=C/[C@@](C)(F)[C@H](C)N.[SiH4]  140 ± 3  339 ± 3
C[C@H](N)[C@](C)(F)CN(C)[SiH3] >> C=N[SiH3].CC(N)C(C)(C)F  70 ± 3  380 ± 9
C[C@H](N)[C@](C)(F)CN(C)[SiH3] >> CC(F)CN(C)[SiH3].CC=N  90 ± 3  451 ± 3
C[C@H](N)[C@](C)(F)CN(C)[SiH3] >> C[SiH2]NC[C@@](C)(F)[C@H](C)N  -77 ± 3  475 ± 9
C[C@H](N)[C@](C)(F)CN(C)[SiH3] >> CN([SiH3])CC(C)(F)CCN  15 ± 3  535 ± 3
C=C(O)C(F)([SiH3])[SiH3] >> C=C(O)C([SiH3])[SiH2]F  -263 ± 2  156 ± 2
C=C(O)C(F)([SiH3])[SiH3] >> O/C(C[SiH3])=C(\F)[SiH3]  -36 ± 2  170 ± 2
C=C(O)C(F)([SiH3])[SiH3] >> CC(=[OH+])C(F)([SiH2-])[SiH3]  104 ± 2  204 ± 2
C=C(O)C(F)([SiH3])[SiH3] >> CC(=O)C(F)([SiH3])[SiH3]  -59 ± 2  226 ± 2
C=C(O)C(F)([SiH3])[SiH3] >> C=C(O)C(F)=[SiH2].[SiH4]  195 ± 2  260 ± 2
C=C(O)C(F)([SiH3])[SiH3] >> C=C(O)C(=[SiH2])[SiH3].F  54 ± 2  290 ± 2